Calculated reaction path (electronic energies, gas phase; machine-learned potential, ±3 kJ/mol)

C[C@@]1(Cl)OC[C@H]2C[C@@H]1S2 → CC12OCC3CC1[S+]32.[Cl-] (loss of chloride)

18
reactant, positions in Å
C -2.109 0.091 0.774
C -0.933 0.562 -0.053
Cl -1.538 1.916 -1.112
O 0.020 1.036 0.840
C 1.389 1.039 0.424
C 1.713 -0.175 -0.434
C 0.707 -1.290 -0.114
C -0.374 -0.560 -0.933
S 0.920 0.057 -2.080
H -1.815 -0.779 1.362
H -2.410 0.887 1.450
H -2.943 -0.168 0.127
H 1.617 1.964 -0.107
H 1.952 1.011 1.358
H 2.775 -0.402 -0.450
H 0.991 -2.222 -0.592
H 0.483 -1.447 0.942
H -1.174 -1.130 -1.397

18
transition state, 153 kJ/mol above the reactant
C -2.211 0.435 0.701
C -0.816 0.322 0.270
Cl -2.113 0.935 -2.412
O 0.022 1.080 0.865
C 1.473 0.967 0.605
C 1.783 -0.145 -0.367
C 0.924 -1.362 -0.029
C -0.317 -0.702 -0.676
S 0.743 0.198 -1.864
H -2.583 -0.565 0.933
H -2.315 1.110 1.544
H -2.756 0.781 -0.191
H 1.759 1.945 0.231
H 1.886 0.800 1.598
H 2.854 -0.265 -0.497
H 1.215 -2.226 -0.617
H 0.839 -1.629 1.027
H -1.116 -1.286 -1.110

18
product, 127 kJ/mol relative to the reactant
C -2.123 0.882 0.215
C -0.740 0.334 0.210
Cl -1.826 0.247 -2.949
O 0.008 0.805 1.247
C 1.426 0.762 1.009
C 1.639 -0.112 -0.187
C 0.951 -1.466 0.017
C -0.406 -0.953 -0.417
S 0.299 0.413 -1.470
H -2.651 0.417 1.049
H -2.090 1.956 0.374
H -2.621 0.651 -0.723
H 1.761 1.785 0.839
H 1.896 0.367 1.910
H 2.648 -0.099 -0.584
H 1.313 -2.216 -0.681
H 0.985 -1.856 1.035
H -1.198 -1.524 -0.885

Bond lengths, start to saddle to product (Å; atoms in order): C2–Cl3 1.82, 3.04, 3.34; C2–S9 2.79, 2.64, 1.98